Calculated reaction energies (electronic energies, gas phase; reactants and products apart)

Reactant: BC.O/C=C/[SiH3]
Product: CBC(O)C[SiH3]
Reaction energy: -25 ± 1 kcal/mol

Reactant: BC.O/C=C/[SiH3]
Product: B.C[SiH2]/C=C/O
Reaction energy: 2 ± 1 kcal/mol

Reactant: BC.O/C=C/[SiH3]
Product: CB/C([SiH3])=C\O.[H][H]
Reaction energy: -3 ± 1 kcal/mol

Reactant: BC.O/C=C/[SiH3]
Product: B[C@H]([SiH3])[C@H](C)O
Reaction energy: -21 ± 1 kcal/mol

Reactant: BC.O/C=C/[SiH3]
Product: B/C([SiH3])=C\O.C
Reaction energy: -12 ± 1 kcal/mol

Reactant: BC.O/C=C/[SiH3]
Product: CBCC(O)[SiH3]
Reaction energy: -23 ± 1 kcal/mol

Reactant: C/C=C/O.C=P(C)(C)C
Product: C/C=C/OP(C)(C)(C)C
Reaction energy: -24 ± 1 kcal/mol

Reactant: C/C=C/O.C=P(C)(C)C
Product: C/C=C(/O)P(C)(C)(C)C
Reaction energy: 5 ± 1 kcal/mol

Reactant: C/C=C/O.C=P(C)(C)C
Product: CC1CP(C)(C)(C)C1O
Reaction energy: -7 ± 1 kcal/mol

Reactant: C=P(C)(C)C.CS/C=C/O
Product: CS/C=C/OP(C)(C)(C)C
Reaction energy: -27 ± 1 kcal/mol

Reactant: C=P(C)(C)C.CS/C=C/O
Product: CSC1CP(C)(C)(C)C1O
Reaction energy: -10 ± 1 kcal/mol

Reactant: C=P(C)(C)C.CS/C=C/O
Product: CP(C)C.CS/C(C)=C/O
Reaction energy: -29 ± 1 kcal/mol

Reactant: C=CC/C=C\O.C=P(C)(C)C
Product: C=CC/C=C\OP(C)(C)(C)C
Reaction energy: -23 ± 1 kcal/mol

Reactant: C=CO.C=P(C)(C)C
Product: C=COP(C)(C)(C)C
Reaction energy: -25 ± 1 kcal/mol

Reactant: C=CO.C=P(C)(C)C
Product: CP1(C)(C)CC(O)C1
Reaction energy: -8 ± 1 kcal/mol

Reactant: C=CO.C=P(C)(C)C
Product: CP(C)(C)(C)/C=C\O
Reaction energy: 5 ± 1 kcal/mol

Reactant: C=P(C)(C)C.O/C=C/c1ccco1
Product: CP1(C)(C)CC(O)C1c1ccco1
Reaction energy: -10 ± 1 kcal/mol

Reactant: O/C=C/c1cccs1.O=[N+]([O-])O
Product: O[C@H]1ON(O)O[C@@H]1c1cccs1
Reaction energy: -11 ± 1 kcal/mol

Reactant: O/C=C/c1cccs1.O=[N+]([O-])O
Product: O=CC(c1cccs1)[N+]([O-])(O)O
Reaction energy: 4 ± 1 kcal/mol

Reactant: O/C=C/c1cccs1.O=[N+]([O-])O
Product: [O-]N(O)OC(O)/C=C1/C=CC=[S+]1
Reaction energy: 35 ± 2 kcal/mol

Reactant: O/C=C/c1cccs1.O=[N+]([O-])O
Product: O/C=C/[C@]12ON(O)O[C@H]1C=CS2
Reaction energy: 13 ± 1 kcal/mol

Reactant: CC(C)(C)/C=C/O.O=[N+]([O-])O
Product: CC(C)(C)CC(O)O[N+](=O)[O-]
Reaction energy: -22 ± 1 kcal/mol

Reactant: CC(C)(C)/C=C/O.O=[N+]([O-])O
Product: CC(C)(C)[C@H]1ON(O)O[C@@H]1O
Reaction energy: -17 ± 1 kcal/mol

Reactant: CC(C)(C)/C=C/O.O=[N+]([O-])O
Product: CC(C)(C)C(C=O)[N+]([O-])(O)O
Reaction energy: 3 ± 1 kcal/mol

Reactant: CC(C)(C)/C=C/O.O=[N+]([O-])O
Product: CC(C)(C)[C@H](O)[C@H](O)[N+](=O)[O-]
Reaction energy: -45 ± 1 kcal/mol

Reactant: C=[N+](C)[O-].O/C=C\S
Product: CN1C[C@H](S)[C@H](O)O1
Reaction energy: -31 ± 1 kcal/mol

Reactant: C=[N+](C)[O-].O/C=C\S
Product: C=NC.O/C=C\SO
Reaction energy: -21 ± 1 kcal/mol

Reactant: C=[N+](C)[O-].O/C=C\S
Product: C=NC.O=[SH]/C=C\O
Reaction energy: -10 ± 1 kcal/mol

Reactant: C=[N+](C)[O-].CS(=O)/C=C/O
Product: CN1CC(S(C)=O)C(O)O1
Reaction energy: -36 ± 1 kcal/mol

Reactant: C=[N+](C)[O-].CS(=O)/C=C/O
Product: C=NC.CS(=O)(=O)/C=C/O
Reaction energy: -46 ± 1 kcal/mol

Reactant: C=[N+](C)[O-].CS(=O)/C=C/O
Product: C/[N+]([O-])=C/C(O)[CH-][S+](C)O
Reaction energy: -4 ± 1 kcal/mol

Reactant: C=[N+](C)[O-].O/C=C/O
Product: CN1C[C@H](O)[C@@H](O)O1
Reaction energy: -39 ± 1 kcal/mol

Reactant: C=[N+](C)[O-].O/C=C/O
Product: CN(O)CO/C=C/O
Reaction energy: -13 ± 1 kcal/mol

Reactant: C=[N+](C)[O-].O/C=C\Br
Product: CN(O)CO/C=C\Br
Reaction energy: -10 ± 1 kcal/mol

Reactant: C=[N+](C)[O-].O/C=C\Br
Product: CN1C[C@H](Br)[C@H](O)O1
Reaction energy: -33 ± 1 kcal/mol

Reactant: C=[N+](C)[O-].O/C=C\Br
Product: C=NC.O[C@H]1O[C@H]1Br
Reaction energy: -20 ± 1 kcal/mol